[1,7] hydrogen shift: 8 computed examples (gas phase, no zero-point energy; closed-shell steps only; from a machine-learned potential)

(barrier; kJ/mol)
O=C1N=C2C=CC2=C1[SiH3]>>OC1=NC2=C(C=C2)C1=[SiH2]  240 ± 3
C=C(C)C1C=CC=CC=C1>>C=C(C)C1=CC=CC=CC1  287 ± 9
CSC1C=CC=CC=C1>>CSC1=CC=CC=CC1  294 ± 9
CC1C=CC=CC=C1>>CC1=CC=CC=CC1  294 ± 8
C1=CC=CC(C2CC2)C=C1>>C1=CC=C(C2CC2)CC=C1  298 ± 9
C#CCC1C=CC=CC=C1>>C#CCC1=CC=CC=CC1  301 ± 9
FC(F)(F)C1C=CC=CC=C1>>FC(F)(F)C1=CC=CC=CC1  307 ± 9
COC1C=CC=CC=C1>>COC1=CC=CC=CC1  314 ± 9